Reactions found by calculation (electronic energies, gas phase; ±0.04 eV)

O=P(O)(O)OP(OC[C:3]#[N:4])(=[O:1])[OH:2]>>O=P(O)(O)OP1(=[O:2])OC[C:3](=[NH:4])[O:1]1
broken O2-H5; formed O1-C3, N4-H5
barrier 2.15 eV, reaction energy 0.12 eV